[R]C=C=O with cyclopentadiene (addition): computed barriers for 5 substituents R (electronic energies, gas phase; relative to separate molecules; lowest routes found)

R = fluoro: C1=CCC=C1.O=C=CF → O=C(CF)C1C=CC=C1

barrier, kcal/mol
C1=CCC=C1.O=C=CS → O=C(CS)C1C=CC=C1: 29.3 ± 0.6
C1=CCC=C1.C=C=O → CC(=O)C1C=CC=C1: 30.5 ± 0.3
C1=CCC=C1.O=C=CF → O=C(CF)C1C=CC=C1: 28.1 ± 0.6
C1=CCC=C1.CS(=O)(=O)C=C=O → CS(=O)(=O)CC(=O)C1C=CC=C1: 31.3 ± 0.8
C1=CCC=C1.N#CCC=C=O → N#CCCC(=O)C1C=CC=C1: 29.0 ± 0.8